Calculated relative energies of isomers, kcal/mol (gas phase, no zero-point energy; best shapes found; machine-learned potential)

isomer,energy
O/N=C1/CCC1C=S,0
[O-][N+]1=C2CCC2CS1,11 ± 1
O=N[C@]12CC[C@H]1CS2,13 ± 1
C=CCCC(=S)N=O,14 ± 2
O=[N+]=C1CCC1C[S-],39 ± 2

isomer,energy
C[C@]12CC[C@H]1C=CO2,0
C=CC(=C)CCC=O,1 ± 1
CC1CC/C1=C/C=O,4 ± 1
C=C1CCC1CC=O,10 ± 1
C1=C2COCCC2C1,15 ± 1

isomer,energy
C[C@]1(C#N)OC[C@H](S)[C@]12CO2,0
CC1=C=NOCC(S)=C1CO,55 ± 1
CC1=C=NOC[C@H](S)[C@]12CO2,71 ± 1
CC1=C2COC1=NOCC2S,84 ± 1

isomer,energy
C/C=C(/S)C#N,0
C=CC(=S)C=N,16 ± 1
C=CC(S)=C=N,25 ± 1
C/C=C1\SC1=N,25 ± 1
C=CC([S-])=C=[NH2+],43 ± 1

isomer,energy
CCC1(C)C=CCNC1,0
C=NCC/C=C(/C)CC,15 ± 1
C=CC(C)(CC)CN=C,17 ± 1

isomer,energy
N/C(=C\P)CF,0
N=C(CF)CP,1 ± 1
N/C(=C\F)CP,3 ± 1
N[C@]1(F)C[C@@H]1P,8 ± 1

isomer,energy
C=NN[Si](C)(S)C=O,0
C[Si@]1(S)N=NC[C@@H]1O,4 ± 1
C=N[NH2+][Si](C)([S-])C=O,9 ± 1
C/N=N/[Si](C)(S)C=O,12 ± 1

isomer,energy
C=C(C)[C@](C)(OC=O)[C@H](C)N,0
C=C(C)[C@]1(C)OCON[C@H]1C,43 ± 1
C=C(C)C1(C)OC[NH+]([O-])C1C,59 ± 1

isomer,energy
CCN(C/C=N/C)C(N)=O,0
C=NCCN(CC)C(N)=O,4 ± 1
CCN1CC(NC)OC1=N,10 ± 1
C=NCCN(CC)C(=N)O,18 ± 1
CCN1CCN(C)OC1=N,46 ± 1
CCN(C#N)CCN(C)O,57 ± 1

isomer,energy
F[SiH2]C1CC=C=C(Cl)C1,0
F[C@]12C[C@@H]3[C@H]([SiH2]1)[C@]3(Cl)C2,5 ± 1
FC1([SiH3])CC=C=C(Cl)C1,54 ± 1